Calculated reactions, lowest barriers found (gas phase, no zero-point energy; products apart; closed-shell steps only; from a machine-learned potential, ±0.6 kcal/mol)

Reactions of CSNC(C)=C=O
→ C=S.CC(=N)C=O: Ea = 36.8 kcal/mol   energy change 5.2 kcal/mol
→ C/C([O-])=C(/C)[NH+]=S: Ea = 47.5 kcal/mol   energy change -18.9 kcal/mol  ([1,4] shift of a group)
→ C[C@@]12NSC[C@@H]1O2: Ea = 61.5 kcal/mol   energy change -4.8 kcal/mol
→ C=C=C=O.CSN: Ea = 72.6 kcal/mol   energy change 31.6 kcal/mol

Reactions of C=C(N)C(=N)[C@@H](C)[C@@H](C)CO
→ C=C(N)[C@]1(N)OC[C@H](C)[C@@H]1C: Ea = 48.1 kcal/mol   energy change -7.1 kcal/mol
→ C[C@@H]1C(=N)[C@H](N)COC[C@@H]1C: Ea = 68.2 kcal/mol   energy change -2.4 kcal/mol

Reactions of CC(C)[C@@]1(F)C[C@H]1O
→ CC(C)=C1CC1O.F: Ea = 68.7 kcal/mol   energy change 21.5 kcal/mol  (loss of hydrogen fluoride)
→ CC(C)C(C)(F)C=O: Ea = 70.2 kcal/mol   energy change -20.6 kcal/mol
→ CC(C)C(F)/C=C/O: Ea = 71.3 kcal/mol   energy change -10.7 kcal/mol
→ CC(C)C1=CC1O.F: Ea = 73.8 kcal/mol   energy change 30.9 kcal/mol  (loss of hydrogen fluoride)
→ CC(C)C1=C(O)C1.F: Ea = 77.0 kcal/mol   energy change 34.0 kcal/mol  (loss of hydrogen fluoride)
→ CC(C)C1(F)C=C1.O: Ea = 80.6 kcal/mol   energy change 29.8 kcal/mol  (loss of water)

Reactions of CN1COC[SiH2]C1(C)C=N
→ C/C1=C\N[SiH2]COCN1C: Ea = 29.4 kcal/mol   energy change -0.5 kcal/mol  ([1,3] shift of a group)
→ C=C(C=N)[SiH2]COCNC: Ea = 67.0 kcal/mol   energy change 6.6 kcal/mol